Calculated start, saddle point and product (gas phase, electronic energies; ±3 kJ/mol)

COC(=N)CCC(=O)O → COC1(N)CCC(=O)O1

Start (Å)
C -1.064 1.900 -1.816
O -1.111 1.270 -0.530
C -0.639 0.024 -0.478
N -0.150 -0.539 -1.512
C -0.751 -0.544 0.914
C 0.478 -1.346 1.351
C 1.719 -0.491 1.535
O 2.252 -0.327 2.596
O 2.214 0.099 0.428
H -1.518 2.873 -1.676
H -1.613 1.310 -2.544
H -0.033 1.999 -2.146
H 0.118 -1.495 -1.299
H -0.933 0.275 1.606
H -1.627 -1.193 0.943
H 0.281 -1.814 2.312
H 0.694 -2.140 0.635
H 1.670 -0.102 -0.345

Saddle point (Å), 139 kJ/mol above the start
C -0.274 2.034 -1.200
O -0.885 1.166 -0.209
C -0.818 -0.104 -0.363
N -0.295 -0.634 -1.466
C -1.058 -0.906 0.850
C 0.404 -1.274 1.277
C 1.430 -0.117 1.029
O 1.746 0.547 2.010
O 1.811 0.048 -0.182
H -0.612 3.028 -0.937
H -0.609 1.743 -2.191
H 0.804 1.933 -1.090
H -0.295 -1.643 -1.422
H -1.552 -0.301 1.604
H -1.640 -1.802 0.640
H 0.392 -1.501 2.338
H 0.718 -2.156 0.717
H 0.715 -0.301 -1.434

Product (Å), -16 kJ/mol from the start
C -0.426 2.089 -1.409
O -0.924 1.221 -0.398
C -0.226 0.044 -0.249
N -0.052 -0.649 -1.490
C -0.915 -0.818 0.803
C 0.232 -1.377 1.630
C 1.367 -0.404 1.389
O 2.395 -0.310 1.994
O 1.075 0.380 0.326
H -1.001 3.005 -1.330
H -0.575 1.657 -2.398
H 0.629 2.309 -1.243
H 0.207 -1.611 -1.321
H -1.545 -0.162 1.398
H -1.542 -1.569 0.330
H 0.031 -1.454 2.693
H 0.563 -2.357 1.286
H 0.690 -0.232 -2.036

Bond lengths, start to saddle to product (Å; atoms in order): O9-H18 0.97, 1.70, 2.47; C3-O9 3.00, 2.64, 1.46; N4-H18 2.21, 1.06, 1.01


NOC[C@@]12C[C@@H]1[C@@H]2Br → C=C(/C=C/Br)CON

Start (Å)
N 2.358 -1.951 0.021
O 1.660 -0.730 -0.262
C 0.340 -0.871 0.242
C -0.386 0.393 -0.028
C -1.280 0.761 -1.167
C -1.828 0.761 0.223
C -0.739 1.483 0.897
Br -0.343 3.356 0.511
H 2.710 -2.244 -0.885
H 3.170 -1.649 0.549
H 0.375 -1.073 1.316
H -0.159 -1.709 -0.252
H -1.128 1.714 -1.660
H -1.590 -0.053 -1.809
H -2.624 0.179 0.654
H -0.586 1.317 1.953

Saddle point (Å), 177 kJ/mol above the start
N 2.281 -1.920 0.057
O 1.510 -0.747 -0.240
C 0.209 -0.945 0.287
C -0.602 0.265 -0.051
C -0.941 0.627 -1.352
C -1.862 0.644 0.755
C -0.726 1.445 0.980
Br -0.520 3.316 0.502
H 2.641 -2.207 -0.848
H 3.080 -1.560 0.569
H 0.246 -1.083 1.369
H -0.246 -1.836 -0.155
H -1.287 1.628 -1.555
H -0.941 -0.101 -2.152
H -2.802 0.931 0.305
H -0.093 1.227 1.829

Product (Å), -95 kJ/mol from the start
N 2.265 -1.354 0.777
O 1.420 -0.478 0.016
C 0.094 -0.989 0.093
C -0.821 -0.023 -0.598
C -1.465 -0.381 -1.717
C -1.042 1.298 -0.014
C -0.421 1.734 1.083
Br -0.767 3.427 1.825
H 2.846 -1.811 0.080
H 2.881 -0.713 1.266
H -0.184 -1.111 1.142
H 0.040 -1.966 -0.392
H -2.150 0.295 -2.210
H -1.320 -1.358 -2.157
H -1.756 1.942 -0.512
H 0.326 1.174 1.621

Bond lengths, start to saddle to product (Å; atoms in order): C4-C7 1.47, 1.57, 2.46; C5-C6 1.49, 2.30, 2.43


CC/C(C)=C/C(C)=C\N → CC[C@@H](C)/C=C1\C[C@H]1N

Start (Å)
C -2.050 2.439 -0.350
C -1.853 0.998 -0.821
C -0.843 0.257 0.010
C -1.206 0.063 1.456
C 0.299 -0.185 -0.545
C 1.453 -0.824 0.102
C 1.948 -0.358 1.445
C 2.156 -1.742 -0.586
N 1.838 -2.196 -1.867
H -1.113 2.991 -0.417
H -2.795 2.952 -0.957
H -2.385 2.471 0.687
H -1.538 0.995 -1.865
H -2.814 0.475 -0.770
H -2.291 0.006 1.564
H -0.777 -0.852 1.857
H -0.865 0.894 2.077
H 0.411 -0.023 -1.615
H 2.950 -0.744 1.633
H 1.991 0.730 1.483
H 1.313 -0.682 2.269
H 3.077 -2.141 -0.180
H 0.852 -2.198 -2.073
H 2.257 -3.077 -2.105

Saddle point (Å), 298 kJ/mol above the start
C -1.305 2.815 0.103
C -1.419 1.456 -0.583
C -0.673 0.361 0.161
C -1.393 -0.067 1.438
C -0.067 -0.666 -0.651
C 1.184 -1.058 -0.143
C 1.610 -0.384 1.097
C 2.078 -1.897 -0.764
N 1.749 -2.784 -1.723
H -0.263 3.123 0.168
H -1.853 3.579 -0.448
H -1.708 2.784 1.115
H -1.023 1.534 -1.597
H -2.477 1.186 -0.671
H -2.422 -0.345 1.198
H -0.918 -0.932 1.895
H -1.421 0.737 2.175
H -0.315 -0.808 -1.698
H 2.676 -0.198 1.206
H 0.487 0.679 0.717
H 1.148 -0.697 2.025
H 3.122 -1.874 -0.481
H 0.783 -2.941 -1.947
H 2.439 -3.359 -2.162

Product (Å), 107 kJ/mol from the start
C -1.395 3.074 0.100
C -0.914 1.843 -0.657
C -0.645 0.631 0.239
C -1.900 0.179 0.986
C -0.104 -0.506 -0.577
C 1.090 -1.046 -0.401
C 2.322 -1.089 0.403
C 2.037 -2.102 -0.729
N 1.680 -3.473 -0.475
H -0.702 3.331 0.901
H -1.471 3.933 -0.565
H -2.377 2.915 0.545
H 0.005 2.083 -1.193
H -1.652 1.562 -1.416
H -2.694 -0.074 0.280
H -1.689 -0.704 1.586
H -2.274 0.957 1.650
H -0.751 -0.902 -1.355
H 3.091 -0.348 0.228
H 0.118 0.909 0.972
H 2.256 -1.458 1.419
H 2.642 -1.975 -1.619
H 0.895 -3.518 0.160
H 2.450 -3.974 -0.051

Changing bonds at start, saddle and product (Å; atoms numbered as listed): C7-H20 1.09, 1.59, 3.03; C3-H20 3.23, 1.33, 1.09; C7-C8 2.47, 2.44, 1.55